Computed reactions, easiest found (electronic energies, gas phase; reactants and products apart; from a machine-learned potential)

product, barrier, reaction energy (kJ/mol)

C/C(F)=C(/O)Br.O=NCS
CC(F)(ONCS)C(=O)Br	52 ± 3	-192 ± 3
C[C@](F)(O/N=C/S)[C@@H](O)Br	136 ± 3	-182 ± 3


C=C(C)C/C(CC)=C(\C)S
C=C(S)C1(CC)CC1(C)C	196 ± 3	+30 ± 3
C=C(C)CC(CC)C(C)=S	210 ± 3	-6 ± 3
C.C=C(C)CC(=C)C(C)=S	277 ± 3	+66 ± 3
CC[C@]12C[C@@]1(C)C[C@]2(C)S	321 ± 9	+42 ± 3
C.C=C(C)CC(=C=S)CC	419 ± 3	+92 ± 3


C#C/C(=N\CO)C(C)C#N
C=C=C(/N=C/O)C(C)C#N	163 ± 3	-53 ± 3
C#CC(=N)C(C)C#N.C=O	206 ± 3	+73 ± 3
C=NC(=C=CO)C(C)C#N	235 ± 3	+8 ± 3
CC1=C=NC=C/C1=N\CO	428 ± 9	+79 ± 3